Isomers by computed energy, kcal/mol (electronic energies, gas phase; best shapes found; ±0.8 kcal/mol)

| isomer | energy |
|---|---|
| C=C(C)/N=C1\C=C(O)C(=O)O1 | 0 |
| CC(C)=NC1=CC(=O)C(=O)O1 | 0 |
| CC1=NC(=O)CC(=O)C(=O)C1 | 1 |
| C=C(C)/N=C1\CC(=O)C(=O)O1 | 6 |
| CC1=NC2(CC(=O)C(=O)O2)C1 | 10 |
| CC1CN1C1=CC(=O)C(=O)O1 | 19 |

---

| isomer | energy |
|---|---|
| C=C(CC)/C(F)=C\C(N)=O | 0 |
| CCC1=C(F)CC(=N)OC1 | 5 |
| CCC1=C(F)C=C(N)OC1 | 6 |
| CCC1=COC(N)C=C1F | 8 |
| CCC1=C(F)C=C([NH-])[OH+]C1 | 59 |